Calculated relative energies of isomers, kJ/mol (electronic energies, gas phase; best shapes found; machine-learned potential)

| isomer | energy |
|---|---|
| [SiH3]/C=C\C#CP | 0 |
| [SiH3]CC=C=C=P | 14 ± 2 |
| [SiH3]/C=C\C1=[PH]=C1 | 15 ± 2 |
| PC1=C=CC[SiH2]1 | 57 ± 2 |
| [SiH2]=CC=C=CP | 83 ± 2 |
| [SiH2-]CC=C=C=[PH2+] | 197 ± 9 |

| isomer | energy |
|---|---|
| CC(C)C1S/C1=C/F | 0 |
| CC(C)C(S)C#CF | 107 ± 2 |
| CC1CC(F)[C-]2[SH+]C21 | 155 ± 2 |

| isomer | energy |
|---|---|
| NO[C@]1(S)OC[C@H](O)O1 | 0 |
| NOC(=S)OCC(O)O | 5 ± 3 |
| NOC(=S)OC(O)CO | 27 ± 3 |
| NOC(O)(S)OCC=O | 54 ± 3 |

| isomer | energy |
|---|---|
| C/C=C/[C@H]1N=CC[C@@H]1F | 0 |
| C/C=C/C=C(\F)CC=N | 44 ± 3 |
| C=C/C=C\C(F)CC=N | 65 ± 3 |
| C[C@H]1C=C[C@]1(F)CC=N | 92 ± 3 |
| CC/C=C\C1(F)CC1=N | 164 ± 3 |

| isomer | energy |
|---|---|
| CC1=CC[NH2+][B-]1(C)O | 0 |
| CB1NCCC1(C)O | 25 ± 2 |
| CCNB(C)C(C)=O | 45 ± 2 |
| C=CC(C)(O)B(C)N | 56 ± 2 |
| CB=NCCC(C)O | 104 ± 2 |
| C=NB(C)C(C)(C)O | 126 ± 2 |

| isomer | energy |
|---|---|
| CC(C)=[N+]=C(C)C(F)(F)F | 0 |
| CC(C)(C)C#[N+]C(F)(F)F | 73 ± 3 |
| CC(C)(C)[N+]#CC(F)(F)F | 96 ± 3 |
| CC(C)(C)[N+]1=C(F)C1(F)F | 248 ± 3 |